Calculated barriers (electronic energies, gas phase; relative to separate molecules; ±0.7 kcal/mol)

reactant: CP(C)Cl.O=C1CSP1
product: CP1(C)=[PH](Cl)SCC1=O
barrier: 17 kcal/mol

reactant: C=C(F)O/C(OC)=C(\C)N=O
product: C=C(F)OC(=O)/C(C)=N\OC
barrier: 40 kcal/mol

reactant: C=C(F)O/C(OC)=C(\C)N=O
product: C=C(N=O)C(=O)OC.C=CF
barrier: 64 kcal/mol

reactant: C=C1C(C)N1O.C=CC(N)=C=O
product: C=C/C(N)=C(\[O-])CC1=[N+](O)C1C
barrier: 17 kcal/mol

reactant: C=C(C#N)OC(C)N
product: CC(=O)C#N.CC=N
barrier: 32 kcal/mol

reactant: C=C(C#N)OC(C)N
product: C=C(O)C#N.CC=N
barrier: 35 kcal/mol

reactant: C=C(C#N)OC(C)N
product: C=CN.CC(=O)C#N
barrier: 39 kcal/mol

reactant: C=C(C#N)OC(C)N
product: C=C(O)C#N.C=CN
barrier: 39 kcal/mol

reactant: C=C(C#N)OC(C)N
product: C=C1OC(C)NC1=N
barrier: 66 kcal/mol

reactant: C=C(C#N)OC(C)N
product: CC1NCC(=C=N)O1
barrier: 79 kcal/mol

reactant: N#CC12CP1C(=O)C2=O
product: N#CC(=C=O)CP=C=O
barrier: 28 kcal/mol

reactant: N#CC12CP1C(=O)C2=O
product: N#CC12CP1C2=O.[C-]#[O+]
barrier: 39 kcal/mol

reactant: N#CC12CP1C(=O)C2=O
product: C=PC(=C=O)C#N.[C-]#[O+]
barrier: 47 kcal/mol

reactant: N#CC12CP1C(=O)C2=O
product: N#CC1(C(=O)C=O)C=P1
barrier: 51 kcal/mol

reactant: N#CC12CP1C(=O)C2=O
product: N#CC1(C(O)=C=O)C=P1
barrier: 72 kcal/mol

reactant: C=CO[C@H](Cl)[C@](N)(Cl)CC
product: C=COC(Cl)C(=N)CC.Cl
barrier: 24 kcal/mol

reactant: C=CO[C@H](Cl)[C@](N)(Cl)CC
product: C=COC(Cl)/C(N)=C/C.Cl
barrier: 28 kcal/mol

reactant: C=CO[C@H](Cl)[C@](N)(Cl)CC
product: C=COC(Cl)/C(N)=C\C.Cl
barrier: 29 kcal/mol

reactant: C=CO[C@H](Cl)[C@](N)(Cl)CC
product: C=CO/C(Cl)=C(\N)CC.Cl
barrier: 30 kcal/mol

reactant: C=CO[C@H](Cl)[C@](N)(Cl)CC
product: C=COC(CC)C(=N)Cl.Cl
barrier: 63 kcal/mol

reactant: C=CO[C@H](Cl)[C@](N)(Cl)CC
product: CC[C@]1(Cl)N[C@H](C)O[C@@H]1Cl
barrier: 63 kcal/mol